Isomers by computed energy, eV (gas phase, no zero-point energy; best shapes found)

B[C@@H]1OC([C@@H]([SiH3])S)=CC1=O < BC1O/C(=C(/[SiH3])S)C=C1O < B[C@H]1O/C1=C/C(=O)[C@@H]([SiH3])S < BC1[OH+]/C(=C(\[SiH3])S)C=C1[O-]
0.00, 0.56 ± 0.03, 1.51 ± 0.03, 2.34 ± 0.03

O=NOC1=NNCC1 < O=[N+]([O-])C1=NNCC1 < [O-]/[N+](O)=C1/CCN=N1 < [O-]N(O)C1=CC[NH+]=N1
0.00, 0.13 ± 0.02, 0.65 ± 0.02, 2.06 ± 0.09

CC1CC(N)=NO1 < C=CC/C(N)=N\O < C=CCC(=N)NO < C[C@@H]1C[C@]1(N)N=O
0.00, 0.58 ± 0.02, 0.84 ± 0.02, 1.51 ± 0.02

CC=C=C1OCC=C(Br)N1C < C/C=C1\[C]OCC1/C(Br)=N/C < C=N/C(Br)=C\COC#CCC
0.00, 0.39 ± 0.03, 0.85 ± 0.03